Calculated reactions, lowest barriers found (electronic energies, gas phase; relative to separate molecules; products apart, ions in contact; closed-shell steps only; machine-learned potential, ±3 kJ/mol)

Reactant: C=C(C#N)CN.FC1PCSS1
Product: N#C[C@H](CN)C[C@@]1(F)PCSS1
Barrier: 334 kJ/mol
Reaction energy: -97 kJ/mol


Reactant: C=C=C(S)C(CC)CCl
Product: C=CC(=S)C(CC)CCl
Barrier: 193 kJ/mol
Reaction energy: -66 kJ/mol

Reactant: C=C=C(S)C(CC)CCl
Product: CCC(CCl)C1=C(C)S1
Barrier: 229 kJ/mol
Reaction energy: 40 kJ/mol

Reactant: C=C=C(S)C(CC)CCl
Product: C/C=C/CCl.CC#CS
Barrier: 242 kJ/mol
Reaction energy: 98 kJ/mol

Reactant: C=C=C(S)C(CC)CCl
Product: CC#CS.CC/C=C/Cl
Barrier: 248 kJ/mol
Reaction energy: 104 kJ/mol

Reactant: C=C=C(S)C(CC)CCl
Product: CC#CS.CC/C=C\Cl
Barrier: 268 kJ/mol
Reaction energy: 102 kJ/mol


Reactant: CC[C@](C)([C@H](C)S)N(C)C
Product: CCC(C)([C-](C)S)[NH+](C)C
Barrier: 259 kJ/mol
Reaction energy: 252 kJ/mol

Reactant: CC[C@](C)([C@H](C)S)N(C)C
Product: C=CC(C)(CC)N(C)C.S
Barrier: 298 kJ/mol
Reaction energy: 80 kJ/mol

Reactant: CC[C@](C)([C@H](C)S)N(C)C
Product: C.C/C=C(\C(C)S)N(C)C
Barrier: 399 kJ/mol
Reaction energy: 60 kJ/mol

Reactant: CC[C@](C)([C@H](C)S)N(C)C
Product: C/C(S)=C(/C)N(C)C.CC
Barrier: 428 kJ/mol
Reaction energy: 63 kJ/mol


Reactant: CC1=NC(=O)C1=S.NBC/C=C/S
Product: CC1=[NH+]C(=O)C1=S.NBC/C=C/[S-]
Barrier: 39 kJ/mol
Reaction energy: 25 kJ/mol

Reactant: CC1=NC(=O)C1=S.NBC/C=C/S
Product: CC1=NC(=O)[C@H]1S[C@@H](C=S)CBN
Barrier: 41 kJ/mol
Reaction energy: -96 kJ/mol

Reactant: CC1=NC(=O)C1=S.NBC/C=C/S
Product: CC1=NC(=O)[C@]1(S)[C@H](C=S)CBN
Barrier: 53 kJ/mol
Reaction energy: -96 kJ/mol

Reactant: CC1=NC(=O)C1=S.NBC/C=C/S
Product: CC1=N[C@](O)([C@H](S)/C=C\BN)C1=S
Barrier: 114 kJ/mol
Reaction energy: -58 kJ/mol

Reactant: CC1=NC(=O)C1=S.NBC/C=C/S
Product: CC1=NC(OB(N)C/C=C/S)=C1S
Barrier: 144 kJ/mol
Reaction energy: -67 kJ/mol


Reactant: C[NH+](/C=N/CCl)[BH-]1CON=C1F
Product: CN(/C=[NH+]/CCl)[BH-]1CON=C1F
Barrier: 182 kJ/mol
Reaction energy: -84 kJ/mol

Reactant: C[NH+](/C=N/CCl)[BH-]1CON=C1F
Product: CN(BCO/N=C/F)/C=N/CCl
Barrier: 205 kJ/mol
Reaction energy: -37 kJ/mol


Reactant: C=C(C)C(=C/O)/C(=C\C)NN
Product: C=C(C)/C(C=O)=C(/CC)NN
Barrier: 81 kJ/mol
Reaction energy: -38 kJ/mol

Reactant: C=C(C)C(=C/O)/C(=C\C)NN
Product: C=C(C)C1=C(NN)[C@H](C)[C@H]1O
Barrier: 220 kJ/mol
Reaction energy: 20 kJ/mol